Loss of ketene, calculated barrier and reaction energy (gas phase, no zero-point energy; products apart; closed-shell steps only; from a machine-learned potential, ±0.6 kcal/mol)

barrier, reaction energy in kcal/mol
C=C(O)N(S)CC | C=C=O.CCNS | 39.1 | +15.4
C#CO[C@@]12COC[C@@H]1N2 | C1OCC2N=C12.C=C=O | 41.2 | +12.7
C#COC(=C)C(F)CO | C#CC(F)CO.C=C=O | 45.9 | -1.9
C#COC(=C)C(F)CO | C=C=C(F)CO.C=C=O | 51.0 | -0.5
C#CO[C@@]12COC[C@@H]1N2 | C1OCC2=C1N2.C=C=O | 68.5 | +47.5
C=C=NCOC(C)=O | C=C=NCO.C=C=O | 76.1 | +38.5
C=C(O)C(F)(P)CC | C=C=O.CCC(F)P | 92.3 | +17.9